Addition, calculated barrier and reaction energy (gas phase, electronic energies; relative to separate molecules; closed-shell steps only; ±3 kJ/mol)

(barrier, reaction energy; kJ/mol)
CN=C=O.O=P(O)(O)O → C/N=C(/O)OP(=O)(O)O: 65, +15
CC(C)(C)CN=C=O.O=CO → CC(C)(C)C/N=C(/O)OC=O: 79, +25
CC1N=C1N.CSSCS → CSSCS[C@@]1(N)N[C@@H]1C: 102, -96
C=P.N#CCCN=C=O → C=P/N=C/CCN=C=O: 212, -67
C=CC(O)C#N.CC(N)C(O)O → C[C@@H](N)[C@@H](O)O[C@H](C)[C@H](O)C#N: 242, -80
N#Cc1ccc(CN=C=O)cc1.O → N#CC1(O)C=CC(CN=C=O)=CC1: 321, +104